Isomers by computed energy, kcal/mol (electronic energies, gas phase; best shapes found; ±0.7 kcal/mol)

O=C1CO[C@@H]2C=NC[C@]12Cl < C=N[C@H]1[C@H]2OCC(=O)[C@@]12Cl < Cl[C@@]12C3=CO[C@@H]1[C@@H]2NCO3 < C=N[C@@H]1[C@@H](Cl)[C@@H]1OC=C=O
0, 30, 50, 63